Computed reactions, easiest found (gas phase, no zero-point energy; reactants and products apart; closed-shell steps only)

**COc1ccc(C2COCO2)cc1**

| product | reaction energy (eV) | barrier (eV) | kind |
|---|---|---|---|
| COc1ccc(CCOC=O)cc1 | -0.81 ± 0.02 | 3.13 ± 0.10 |  |
| COC1=CC/C(=C/COC=O)C=C1 | 0.52 ± 0.02 | 3.51 ± 0.02 |  |
| COCC(=O)c1ccc(OC)cc1 | -0.07 ± 0.02 | 3.59 ± 0.09 |  |

* * *

**C1=CC1.O**

| product | reaction energy (eV) | barrier (eV) | kind |
|---|---|---|---|
| OC1CC1 | -1.64 ± 0.01 | 1.98 ± 0.01 | addition |

* * *

**C=CN(C)C.OCC1=CC1**

| product | reaction energy (eV) | barrier (eV) | kind |
|---|---|---|---|
| CN(C)CCOCC1=CC1 | -0.40 ± 0.03 | 2.76 ± 0.03 | addition |

* * *

**Cl.ClCC1=CC1**

| product | reaction energy (eV) | barrier (eV) | kind |
|---|---|---|---|
| ClCC1(Cl)CC1 | -1.87 ± 0.02 | 1.43 ± 0.02 | addition |
| CC=C=CCl.Cl | -0.83 ± 0.02 | 1.55 ± 0.02 |  |
| ClC[C@@H]1C[C@H]1Cl | -1.82 ± 0.02 | 1.68 ± 0.02 | addition |

* * *

**C1=C(c2ccco2)C1.C=[N+]=[N-]**

| product | reaction energy (eV) | barrier (eV) | kind |
|---|---|---|---|
| c1coc([C@@]23CN=N[C@@H]2C3)c1 | -2.57 ± 0.03 | 0.45 ± 0.03 | [3+2] cycloaddition |
| C1=C(C2=C[C@@H]3N=NC[C@@H]3O2)C1 | -0.93 ± 0.03 | 0.91 ± 0.03 | [3+2] cycloaddition |
| C1=C[C@@H]2N=NC[C@]2(C2=CC2)O1 | -0.76 ± 0.03 | 1.04 ± 0.03 | [3+2] cycloaddition |
| N#N.c1coc([C@]23C[C@H]2C3)c1 | -3.35 ± 0.03 | 1.30 ± 0.03 |  |
| C=[N+]1[N-][C@@]2(C3=CC3)C=C[C@@H]1O2 | 0.96 ± 0.03 | 1.57 ± 0.04 | [4+2] cycloaddition |
| C=NN1[C@@H]2C=CO[C@@]21C1=CC1 | 0.71 ± 0.03 | 1.81 ± 0.09 | [2+1] cycloaddition |

* * *

**CC(=O)C1=CC1.O=[O+][O-]**

| product | reaction energy (eV) | barrier (eV) | kind |
|---|---|---|---|
| CC(=O)[C@@]12C[C@@H]1OOO2 | -3.39 ± 0.02 | -0.04 ± 0.02 | [3+2] cycloaddition |

* * *

**C[C@@H]1CO[C@@H](N(C)O)C1**

| product | reaction energy (eV) | barrier (eV) | kind |
|---|---|---|---|
| C=N[C@H]1C[C@H](C)CO1.O | -0.91 ± 0.03 | 2.70 ± 0.03 | loss of water |
| C/N=C1/CC(C)CO1.O | -1.40 ± 0.03 | 2.82 ± 0.03 | loss of water |
| C=C(C)CC(O)N(C)O | 0.44 ± 0.03 | 3.78 ± 0.03 |  |
| CC(/C=C\N(C)O)CO | 0.75 ± 0.03 | 3.88 ± 0.03 |  |

* * *

**ClCC1=CC1.NO**

| product | reaction energy (eV) | barrier (eV) | kind |
|---|---|---|---|
| C=C1CC1NO.Cl | -0.73 ± 0.02 | 0.88 ± 0.02 |  |
| NOC1(CCl)CC1 | -1.89 ± 0.02 | 1.88 ± 0.02 | addition |